Computed barriers and reaction energies (electronic energies, gas phase; relative to separate molecules; from a machine-learned potential)

C=C=C[N+](=[O:1])[O-:2].[PH3:3] → C=C=CN1[O:1][PH3:3][O:2]1 ([3+1] cycloaddition): formed O1–P3, O2–P3; barrier 127 ± 2 kJ/mol, reaction energy -7 ± 2 kJ/mol

C=C=C[N+](=[O:1])[O-:2].[PH3:3] → C=C=CN([O:1][PH2:3])[OH:2] (addition): broken P3–H4; formed O1–P3, O2–H4; barrier 151 ± 9 kJ/mol, reaction energy -40 ± 2 kJ/mol

O=[N+]([O-])C=[C:1]=[CH2:2].[PH3:3] → O=[N+]([O-])/C=[C:1](\[CH3:2])[PH2:3] (addition): broken P3–H4; formed C1–P3, C2–H4; barrier 196 ± 2 kJ/mol, reaction energy -166 ± 2 kJ/mol

C=[C:1]=Cc1scc[cH:2]1.[PH3:3] → C=[CH:1]/C=C1/SC=C[CH:2]1[PH2:3] (addition): broken P3–H4; formed C1–H4, C2–P3; barrier 114 ± 9 kJ/mol, reaction energy -83 ± 3 kJ/mol

C=[C:1]=Cc1scc[cH:2]1.[PH3:3] → C=[C:1](/C=C1/SC=C[CH2:2]1)[PH2:3] (addition): broken P3–H4; formed C1–P3, C2–H4; barrier 172 ± 3 kJ/mol, reaction energy -71 ± 3 kJ/mol

C=C=C[c:1]1cc[cH:2]s1.[PH3:3] → C=C=C[C:1]1([PH2:3])C=C[CH2:2]S1 (addition): broken P3–H4; formed C1–P3, C2–H4; barrier 194 ± 3 kJ/mol, reaction energy 1 ± 3 kJ/mol

C=C=C[c:1]1cc[cH:2]s1.[PH3:3] → C=C=C[C@H:1]1C=C[C@H:2]([PH2:3])S1 (addition): broken P3–H4; formed C1–H4, C2–P3; barrier 216 ± 3 kJ/mol, reaction energy 0 ± 3 kJ/mol

C#CC[CH:1]=[C:2]=C.OP(O)(=[O:3])[OH:4] → C#CC[CH:1]([CH:2]=C)[O:3]P(O)(O)=[O:4] (addition): broken O4–H5; formed C1–O3, C2–H5; barrier 122 ± 3 kJ/mol, reaction energy -106 ± 3 kJ/mol

C#CC[CH:1]=[C:2]=C.O=P(O)(O)[OH:3] → C#CC[CH2:1][C:2](=C)[O:3]P(=O)(O)O (addition): broken O3–H4; formed C1–H4, C2–O3; barrier 179 ± 3 kJ/mol, reaction energy -128 ± 3 kJ/mol

C#CC[CH:1]=C=[CH2:2].O[P:3](O)(O)=[O:4] → C#CC[CH:1](C#[CH:2])[P:3](O)(O)(O)[OH:4] (addition): broken C2–H5; formed C1–P3, H5–O4; barrier 215 ± 3 kJ/mol, reaction energy 83 ± 3 kJ/mol

C=[C:2]=[CH:1]N(C)C.O=P(O)(O)[OH:3] → C=[CH:2][CH:1](N(C)C)[O:3]P(=O)(O)O (addition): broken O3–H4; formed C1–O3, C2–H4; barrier 29 ± 3 kJ/mol, reaction energy -118 ± 3 kJ/mol

CN(C)[CH:1]=C=[CH2:2].O[P:3](O)(O)=[O:4] → CN(C)[C:1]#C[CH2:2][O:4][PH:3](O)(O)O (addition): broken C1–H5; formed C2–O4, H5–P3; barrier 317 ± 3 kJ/mol, reaction energy 172 ± 3 kJ/mol